Computed reactions, easiest found (electronic energies, gas phase; products apart; closed-shell steps only; from a machine-learned potential)

reactant: C=C(N)C(C)(/C=C/C)OC
product: CC[C@H]1CC(=N)[C@@]1(C)OC
barrier: 61.0 ± 0.7 kcal/mol
reaction energy: +0.4 ± 0.7 kcal/mol

reactant: C=C(N)C(C)(/C=C/C)OC
product: C=C=N.CC/C=C(/C)OC
barrier: 64.0 ± 0.7 kcal/mol
reaction energy: +29.2 ± 0.7 kcal/mol

reactant: C=C(N)C(C)(/C=C/C)OC
product: C=C1N[C@H](CC)[C@]1(C)OC
barrier: 70.9 ± 2.1 kcal/mol
reaction energy: +7.8 ± 0.7 kcal/mol

reactant: C=C(N)C(C)(/C=C/C)OC
product: C=C(N)[C@]1(C)[C@@H](C)[C@@H]1OC
barrier: 76.9 ± 2.1 kcal/mol
reaction energy: +7.4 ± 0.7 kcal/mol